Easiest reactions found, calculated (gas phase, electronic energies; reactants and products apart; machine-learned potential)

reactant: C/N=C(\N)CC(C)O
product: C=C(N)NC.CC=O
barrier: 34.6 ± 0.6 kcal/mol
reaction energy: 26.7 ± 0.6 kcal/mol

reactant: C/N=C(\N)CC(C)O
product: CN[C@@]1(N)C[C@H](C)O1
barrier: 43.6 ± 0.6 kcal/mol
reaction energy: 18.3 ± 0.6 kcal/mol

reactant: C/N=C(\N)CC(C)O
product: CN/C(N)=C/C(C)O
barrier: 61.8 ± 0.6 kcal/mol
reaction energy: 11.9 ± 0.6 kcal/mol

reactant: C/N=C(\N)CC(C)O
product: C/N=C1/CC(C)O1.N
barrier: 69.4 ± 0.6 kcal/mol
reaction energy: 25.6 ± 0.6 kcal/mol

reactant: C/N=C(\N)CC(C)O
product: C/C=C/C(N)=N/C.O
barrier: 70.7 ± 0.6 kcal/mol
reaction energy: 16.2 ± 0.6 kcal/mol

reactant: C/N=C(\N)CC(C)O
product: CN[C@]1(N)C[C@@H](O)C1
barrier: 78.7 ± 0.6 kcal/mol
reaction energy: 22.4 ± 0.6 kcal/mol

* * *

reactant: C=C[C@@]1(OC)C[C@H]1CS
product: C/C=C(\C/C=C/S)OC
barrier: 34.1 ± 0.6 kcal/mol
reaction energy: -11.2 ± 0.6 kcal/mol

reactant: C=C[C@@]1(OC)C[C@H]1CS
product: CO[C@]12C[C@H]1CS[C@H]2C
barrier: 54.7 ± 2.1 kcal/mol
reaction energy: -20.9 ± 0.6 kcal/mol

reactant: C=C[C@@]1(OC)C[C@H]1CS
product: C/C=C1/CC1CS.C=O
barrier: 55.9 ± 0.6 kcal/mol
reaction energy: 18.7 ± 0.6 kcal/mol

reactant: C=C[C@@]1(OC)C[C@H]1CS
product: C=C=C(CCCS)OC
barrier: 56.1 ± 2.1 kcal/mol
reaction energy: 3.2 ± 0.6 kcal/mol

reactant: C=C[C@@]1(OC)C[C@H]1CS
product: C=C=C(OC)C(C)CS
barrier: 57.1 ± 0.7 kcal/mol
reaction energy: 1.4 ± 0.6 kcal/mol

reactant: C=C[C@@]1(OC)C[C@H]1CS
product: CO[C@@]12CCSC[C@@H]1C2
barrier: 58.1 ± 0.6 kcal/mol
reaction energy: -18.4 ± 0.6 kcal/mol

reactant: C=C[C@@]1(OC)C[C@H]1CS
product: C=C[C@](C)(OC)[C@@H]1CS1
barrier: 60.5 ± 0.6 kcal/mol
reaction energy: -9.0 ± 0.6 kcal/mol

reactant: C=C[C@@]1(OC)C[C@H]1CS
product: C=C[C@H](C[C@H]1CS1)OC
barrier: 64.7 ± 0.6 kcal/mol
reaction energy: -10.4 ± 0.6 kcal/mol

* * *

reactant: O=C(F)/C(F)=C1\CO1
product: O=C1COC(F)=C1F
barrier: 19.9 ± 0.6 kcal/mol
reaction energy: -20.0 ± 0.6 kcal/mol

reactant: O=C(F)/C(F)=C1\CO1
product: O=C=C(F)C(=O)CF
barrier: 29.6 ± 0.6 kcal/mol
reaction energy: -8.1 ± 0.6 kcal/mol

* * *

reactant: CC1(O)C=CC(=O)NC1
product: CC1(O)C=CC(O)=NC1
barrier: 46.0 ± 0.6 kcal/mol
reaction energy: 10.9 ± 0.6 kcal/mol

reactant: CC1(O)C=CC(=O)NC1
product: CC1(CN)C=CC(=O)O1
barrier: 59.3 ± 0.6 kcal/mol
reaction energy: 2.2 ± 0.6 kcal/mol

reactant: CC1(O)C=CC(=O)NC1
product: CC1(O)C=[NH+]C([O-])=CC1
barrier: 68.1 ± 0.6 kcal/mol
reaction energy: 41.1 ± 0.6 kcal/mol

reactant: CC1(O)C=CC(=O)NC1
product: C.O=C1C=CC(=O)NC1
barrier: 88.6 ± 0.6 kcal/mol
reaction energy: 10.2 ± 0.6 kcal/mol

reactant: CC1(O)C=CC(=O)NC1
product: CC(O)(C=N)/C=C\C=O
barrier: 91.4 ± 0.6 kcal/mol
reaction energy: 34.2 ± 0.7 kcal/mol

reactant: CC1(O)C=CC(=O)NC1
product: C=NC(=O)C/C=C(\C)O
barrier: 95.4 ± 0.6 kcal/mol
reaction energy: 28.5 ± 0.6 kcal/mol

reactant: CC1(O)C=CC(=O)NC1
product: CNC(=O)/C=C\C(C)=O
barrier: 95.8 ± 0.6 kcal/mol
reaction energy: 8.8 ± 0.6 kcal/mol

reactant: CC1(O)C=CC(=O)NC1
product: C=NC(=O)/C=C\C(C)O
barrier: 116.2 ± 0.6 kcal/mol
reaction energy: 32.2 ± 0.6 kcal/mol

* * *

reactant: CC1(OC=S)CNC=C1O
product: CC1=C(O)C(SC=O)NC1
barrier: 11.1 ± 0.7 kcal/mol
reaction energy: -14.7 ± 0.7 kcal/mol

reactant: CC1(OC=S)CNC=C1O
product: C[C@@]12CN[C@@H](C1=O)[C@@H](S)O2
barrier: 35.1 ± 0.7 kcal/mol
reaction energy: -3.9 ± 0.8 kcal/mol

reactant: CC1(OC=S)CNC=C1O
product: C[C@@]12CN=C[C@]1(O)[C@H](S)O2
barrier: 38.0 ± 0.7 kcal/mol
reaction energy: 2.9 ± 0.7 kcal/mol

reactant: CC1(OC=S)CNC=C1O
product: C[C@@]12CN=C[C@]1(O)SCO2
barrier: 42.1 ± 0.7 kcal/mol
reaction energy: -12.2 ± 0.7 kcal/mol

* * *

reactant: C/N=C(/N)Br.C=C(N)CO
product: C=N[C@@](N)(Br)[C@](C)(N)CO
barrier: 41.2 ± 0.7 kcal/mol
reaction energy: -12.5 ± 0.7 kcal/mol

reactant: C/N=C(/N)Br.C=C(N)CO
product: C=N[C@@](N)(Br)[C@@](C)(N)CO
barrier: 42.0 ± 0.7 kcal/mol
reaction energy: -8.6 ± 0.7 kcal/mol